Easiest reactions found, calculated (electronic energies, gas phase; products apart; closed-shell steps only; ±0.5 kcal/mol)

C=CCC(C)CC

| product | barrier (kcal/mol) | reaction energy (kcal/mol) | kind |
|---|---|---|---|
| C=CC.C=CCC | 60 | 24 | loss of propene |
| C/C=C\C.C=CC | 60 | 22 | loss of propene |
| C[C@@H]1[C@H](C)C[C@@H]1C | 97 | 1 |  |
| C[C@@H]1CCC[C@@H]1C | 102 | -15 |  |
| CCC1CCCC1 | 108 | -15 |  |

CCC(C)C#N

| product | barrier (kcal/mol) | reaction energy (kcal/mol) | kind |
|---|---|---|---|
| C=C.CC=C=N | 73 | 54 | loss of ethylene |
| CC1[C]NCC1 | 92 | 41 |  |
| CCC(C)=C=N | 93 | 27 |  |
| C#N.C/C=C/C | 94 | 30 | loss of hydrogen cyanide |
| C/C=C\C.[C-]#[NH+] | 95 | 46 |  |
| C=CCC.[C-]#[NH+] | 96 | 48 |  |
| CC1CCC1=N | 105 | 23 |  |
| [C-]#[N+]CCCC | 110 | 24 |  |
| CCC1CC1=N | 115 | 40 |  |
| C[C@@H]1C(=N)[C@H]1C | 115 | 39 |  |

CCC(C)[N+](=O)[O-]

| product | barrier (kcal/mol) | reaction energy (kcal/mol) | kind |
|---|---|---|---|
| C=CCC.O=NO | 50 | 23 |  |
| C/C=C/C.O=NO | 51 | 21 |  |
| C/C=C\C.O=NO | 51 | 22 |  |
| CCC(C)ON=O | 62 | 3 | [1,2] shift of a group |
| CC1CCON1O | 63 | 10 |  |
| CC/C(C)=[N+](/[O-])O | 70 | 13 | [1,3] hydrogen shift |